Calculated reaction energies (gas phase, no zero-point energy; reactants and products apart; closed-shell steps only)

reaction, reaction energy (kJ/mol)
NCN=C=C=S>>C=N.N#CC=S,-40 ± 9
NCN=C=C=S>>N#CC(=S)CN,-159 ± 9
NCN=C=C=S>>N/C=[NH+]/C#C[S-],+21 ± 9
NCN=C=C=S>>N/C=N/C=C=S,-105 ± 9
NCN=C=C=S>>S=C=CN1CN1,+95 ± 9
CC(CCF)CCS>>C=CC(C)CCS.F,+49 ± 2
CC(CCF)CCS>>C=CC(C)CCF.S,+84 ± 2
CC(CCF)CCS>>C=C(C)CCF.CS,+91 ± 2
Cl/C=C\Cl.FC1=COCN1>>FC1=NCO[C@@H]1[C@@H](Cl)CCl,-191 ± 3
Cl/C=C\Cl.FC1=COCN1>>FC1=NCO[C@@H]1[C@H](Cl)CCl,-194 ± 3
Cl/C=C\Cl.FC1=COCN1>>Cl.FC1=COCN1/C=C\Cl,-11 ± 3